Computed activation energies (gas phase, no zero-point energy; relative to the pair in contact; closed-shell steps only)

**C=CCCC=N.[N-]=[N+]=[N-]**

| product | barrier (kcal/mol) | kind |
|---|---|---|
| N=CCCC1C[N-]N=N1 | 29.9 ± 0.6 | [3+2] cycloaddition |
| C=CCCC1[N-]N=NN1 | 31.6 ± 0.6 | [3+2] cycloaddition |
| [CH-]=C.[N-]=[N+]=NCCC=N | 84.8 ± 0.7 | substitution at carbon |

* * *

**CC=N.C[O-]**

| product | barrier (kcal/mol) | kind |
|---|---|---|
| C=C[NH-].CO | 6.5 ± 0.3 | hydrogen transfer between molecules |

* * *

**C#CCC(C)=N.[Br-]**

| product | barrier (kcal/mol) | kind |
|---|---|---|
| Br.CC#N.[CH-]=C=C | 62.1 ± 0.5 | loss of hydrogen bromide |
| CC(=N)CBr.[C-]#C | 65.8 ± 0.5 | substitution at carbon |

* * *

**CC(=N)Oc1ccccc1.[OH-]**

| product | barrier (kcal/mol) | kind |
|---|---|---|
| CC(=N)Oc1cc[c-]cc1.O | 5.6 ± 0.8 | hydrogen transfer between molecules |